Computed reactant, transition state and product (gas phase, no zero-point energy; ±3 kJ/mol)

C=C=C1OCP(C)/C(=C/C)O1 → C=C[C@@]12OCP(C)[C@]1(C=C)O2

22
reactant, positions in Å
C -2.1 2.3 2.4
C -1.5 1.3 1.7
C -0.9 0.3 1.0
O -1.3 -1.0 1.1
C -0.2 -1.9 1.2
P 0.7 -2.0 -0.4
C 2.4 -1.7 0.1
C 0.2 -0.3 -0.9
C 0.1 0.1 -2.2
C -0.2 1.5 -2.6
O 0.1 0.6 0.1
H -3.0 2.7 2.0
H -1.6 2.6 3.3
H 0.5 -1.5 2.0
H -0.6 -2.8 1.5
H 2.5 -0.8 0.7
H 2.7 -2.5 0.7
H 3.1 -1.6 -0.7
H 0.3 -0.7 -3.0
H -1.0 1.5 -3.3
H 0.7 1.9 -3.2
H -0.4 2.1 -1.8

22
transition state, 152 kJ/mol above the reactant
C -2.4 2.1 1.1
C -1.5 1.3 0.5
C -0.5 0.4 0.8
O -0.8 -0.7 1.5
C 0.2 -1.7 1.4
P 0.7 -2.0 -0.4
C 2.5 -2.0 -0.1
C 0.5 -0.2 -0.7
C -0.1 0.3 -1.9
C -0.5 1.7 -1.9
O 0.7 0.6 0.4
H -3.2 2.7 0.6
H -2.4 2.2 2.2
H 1.1 -1.4 2.0
H -0.2 -2.6 1.9
H 2.9 -1.2 0.5
H 2.7 -2.9 0.5
H 3.0 -2.1 -1.0
H -0.4 -0.4 -2.6
H -1.0 2.0 -2.9
H 0.2 2.4 -1.5
H -1.3 1.6 -0.9

22
product, -81 kJ/mol relative to the reactant
C -2.8 1.4 1.3
C -1.7 1.4 0.5
C -0.7 0.4 0.6
O -0.8 -0.5 1.6
C 0.2 -1.5 1.6
P 0.6 -1.9 -0.2
C 2.4 -1.7 -0.1
C 0.1 -0.1 -0.6
C -0.0 0.3 -2.0
C 0.4 1.4 -2.4
O 0.7 0.9 0.4
H -3.6 2.2 1.2
H -2.9 0.7 2.1
H 1.1 -1.1 2.1
H -0.2 -2.3 2.2
H 2.7 -0.8 0.4
H 2.9 -2.5 0.4
H 2.8 -1.7 -1.1
H -0.6 -0.4 -2.6
H 0.3 1.7 -3.5
H 1.0 2.1 -1.8
H -1.6 2.1 -0.3

Bond lengths, start to saddle to product (Å; atoms in order): C10-H22 1.09, 1.39, 3.00; C2-H22 3.74, 1.38, 1.08; C3-C8 2.33, 2.00, 1.48


COC(N)C(=O)Cl → COC=N.Cl.[C-]#[O+]

13
reactant, positions in Å
C -1.4 0.2 -1.3
O -0.1 -0.3 -1.0
C 0.2 -0.4 0.3
N 1.4 -1.2 0.5
C 0.4 1.0 0.9
O 0.6 2.0 0.4
Cl 0.4 0.9 2.7
H -2.1 -0.4 -0.8
H -1.5 1.2 -1.0
H -1.5 0.1 -2.4
H -0.6 -0.9 0.9
H 1.7 -1.3 1.4
H 2.2 -0.7 -0.0

13
transition state, 109 kJ/mol above the reactant
C -1.5 -0.2 -1.3
O -0.2 -0.7 -1.0
C 0.2 -0.5 0.3
N 1.3 -1.1 0.7
C 0.5 1.5 0.6
O 0.7 2.6 0.2
Cl 0.9 1.1 2.8
H -2.1 -1.0 -1.6
H -1.9 0.4 -0.5
H -1.3 0.5 -2.2
H -0.6 -0.5 1.1
H 1.6 -0.8 1.6
H 2.1 -1.1 -0.1

13
product, 19 kJ/mol relative to the reactant
C -1.5 -0.5 -1.4
O -0.2 -1.0 -1.1
C 0.2 -0.7 0.2
N 1.3 -1.0 0.6
C 0.2 2.6 0.2
O 0.9 3.5 0.4
Cl 1.4 0.4 3.3
H -2.1 -1.4 -1.6
H -2.0 0.0 -0.6
H -1.4 0.1 -2.3
H -0.5 -0.2 0.8
H 1.5 -0.3 2.2
H 1.9 -1.5 -0.0

Changing bonds at start, saddle and product (Å; atoms numbered as listed): C3-C5 1.54, 2.08, 3.33; N4-H12 1.01, 1.02, 1.75; C5-Cl7 1.80, 2.30, 3.99; Cl7-H12 2.87, 2.33, 1.32


CC/C=N/CC(=S)OCO → C=O.CC/C=N/CC(=O)S (loss of formaldehyde)

21
reactant, positions in Å
C -3.1 1.6 -1.6
C -2.1 0.4 -1.5
C -1.1 0.7 -0.3
N 0.1 0.8 -0.5
C 0.9 1.1 0.7
C 1.9 -0.0 0.9
S 3.5 0.2 1.3
O 1.3 -1.2 0.8
C 2.1 -2.4 1.0
O 2.5 -2.6 2.3
H -2.6 2.5 -1.9
H -3.6 1.7 -0.7
H -3.8 1.3 -2.4
H -1.5 0.3 -2.4
H -2.6 -0.5 -1.3
H -1.6 0.8 0.7
H 0.3 1.2 1.6
H 1.5 2.0 0.5
H 3.0 -2.3 0.3
H 1.5 -3.2 0.7
H 3.2 -1.9 2.5

21
transition state, 100 kJ/mol above the reactant
C -3.2 1.7 -1.4
C -2.2 0.5 -1.4
C -1.1 0.8 -0.3
N 0.1 0.8 -0.6
C 1.0 1.0 0.5
C 1.8 -0.2 0.8
S 3.2 0.1 1.7
O 1.3 -1.3 0.5
C 2.4 -2.8 1.0
O 2.7 -2.6 2.2
H -2.7 2.6 -1.7
H -3.7 1.8 -0.4
H -4.0 1.5 -2.1
H -1.7 0.4 -2.3
H -2.7 -0.4 -1.1
H -1.5 0.9 0.7
H 0.5 1.3 1.4
H 1.7 1.8 0.2
H 3.1 -2.5 0.2
H 1.7 -3.6 0.8
H 3.2 -1.4 2.2

21
product, 39 kJ/mol relative to the reactant
C -2.9 2.0 -1.9
C -1.9 0.9 -1.8
C -1.0 1.0 -0.6
N 0.3 1.2 -0.7
C 1.0 1.3 0.5
C 1.5 -0.1 1.0
S 3.1 -0.0 1.8
O 0.9 -1.1 0.8
C 2.1 -3.9 1.9
O 3.0 -3.4 2.5
H -2.4 3.0 -1.9
H -3.5 2.0 -1.0
H -3.6 1.9 -2.7
H -1.2 0.9 -2.7
H -2.4 -0.1 -1.8
H -1.5 1.0 0.4
H 0.3 1.6 1.4
H 1.8 1.9 0.4
H 1.4 -3.4 1.3
H 2.0 -5.0 1.9
H 3.1 -1.3 2.1

Changing bonds at start, saddle and product (Å; atoms numbered as listed): O8-C9 1.45, 1.95, 3.26; O10-H21 0.97, 1.27, 2.07; S7-H21 2.48, 1.57, 1.35